Loss of acetaldehyde, calculated (gas phase, no zero-point energy; products apart; closed-shell steps only; from a machine-learned potential)

reaction energy, barrier in kJ/mol
CC(=O)C(N)CO>>CC=O.N=CCO  108 ± 2  424 ± 9
C=COOC(C)C=C>>C=CC(C)=O.CC=O  -275 ± 1  68 ± 2
C=CNOCC>>CC=N.CC=O  -135 ± 2  130 ± 2
C/C=C(/N)C(=N)C(C)O>>CC=O.CCC(N)=C=N  133 ± 3  209 ± 3
C[C@H](/C=C/Cl)[C@@H](C)O>>C/C=C/CCl.CC=O  55 ± 2  192 ± 2
C[C@H](/C=C/Cl)[C@@H](C)O>>CC/C=C/Cl.CC=O  61 ± 2  371 ± 2